Isomers by computed energy, kcal/mol (electronic energies, gas phase; best shapes found; machine-learned potential, ±0.6 kcal/mol)

CC[Si@@]1(Cl)C[C@H](C)CO1  0.0
CO[Si@@]1(Cl)CC[C@H](C)C1  3.5
C/C=C\[Si](Cl)(CC)OC  17.0

C#CC(C)(Br)N=C=O  0.0
CC1(Br)C=C1N=C=O  9.1
CC1=CC/1=N/C(=O)Br  10.0
CC(=O)/N=C1C=C/1Br  21.2

OC1=NCOC1CCl  0.0
C=NC(O)C(=O)CCl  13.5
C=NC(O)(C=O)CCl  14.5

O=C(Cl)[C@@]1(O)C[C@H](O)C[C@H]1P  0.0
C[C@](O)(C(=O)Cl)[C@H](P)CC=O  5.3
O[C@@H]1C[C@@H](P)[C@@]2(C1)O[C@]2(O)Cl  24.3

C/N=C/C(C)C  0.0
CNC=C(C)C  4.1
C=C(C)CNC  8.4

FC1=C[SiH2]OC(F)(F)O1  0.0
O=C1C(F)[SiH2]OC1(F)F  13.2
FC1(F)O[SiH2][C@@H]2O[C@@]21F  23.9
FOC1=C[SiH2]OC1(F)F  85.0